Isomers by computed energy, kcal/mol (gas phase, no zero-point energy; best shapes found; ±0.6 kcal/mol)

c1cnc2c(c1)CCC2 < C=CCc1cccnc1 < c1cncc(C2CC2)c1 < C=C/C=C1/C=NC=CC1 ≈ C=C/C=C1\C=CC=NC1 < C=C[C@H]1[C@H]2C=CN=C[C@@H]12 < C1=C[C@]23C=N[C@H]1C[C@H]2C3
0, 20, 25, 45, 45, 55, 76

CC1SC=CS1 < C1=CSCCS1 < C=CSCC=S < CC1=[S+][CH-]CS1 < CC1S[C]CS1 ≈ C/C=[S+]\C=C/[S-]
0, 1, 23, 36, 40, 40

O=CN1CNNS1 < O/C=N\CNN=S < C=NN[SH+]/N=C/[O-]
0, 2, 35

CCCC1CP1CC < CCC/C(C)=P/CC < C=C(CCC)PCC < CCCC(=P)CCC
0, 2, 4, 5

C=C(C)C(C)(Br)C(O)O < C/C(CBr)=C(/C)C(O)O ≈ C=C(C)C(CBr)C(O)O
0, 1, 1

OCC1=NCCC1 < O=CC1CCCN1 < O/C=C1\CCCN1
0, 3, 11

COC[n+]1ccccc1[SiH3] < CO/C=[N+]1\C=CCC=C1[SiH3] < C=[N+]1C([SiH3])=CC=CC1OC
0, 20, 37

C=C1OCP(N)N1C < CN=C=CP(N)CO < C#CN(C)P(N)CO
0, 28, 36

FCc1ncccc1-c1ccccc1 < C=c1nccc/c1=C1\C=CC=CC1F < FC[C@]12N=CC=CC1=C1C=CC=C[C@@H]12
0, 51, 70

O=C1CN=C(Cl)C1 < O=C1CN=C1CCl < C=NCC(Cl)=C=O < O=C1CN2CC12Cl < OC1=CN2CC12Cl
0, 27, 37, 41, 65